Calculated reaction energies (electronic energies, gas phase; reactants and products apart; closed-shell steps only; machine-learned potential, ±0.6 kcal/mol)

reaction, reaction energy (kcal/mol)
C=C(C)NN(C)OCC >> C=NNC(=C)C.CCO  -15.6
C=C(C)NN(C)OCC >> CCOC/C(C)=[NH+]\[N-]C  -7.4
C=C(C)NN(C)OCC >> C=NOCC.CC(C)=N  -9.7
C=C(C)NN(C)OCC >> C=C(C)/N=N\C.CCO  -4.6
C=C(C)NN(C)OCC >> CCON(C)N=C(C)C  -5.4
C=C(N)C#CCl.N=CON >> NOC1NCC(N)=C=C1Cl  -13.0
C#CCCN=C.NP(F)C=C=O >> C=NCC=C=C/C(O)=C/P(N)F  -18.4
C#CCCN=C.NP(F)C=C=O >> C=NCC=C=CC(=O)CP(N)F  -27.5